Calculated relative energies of isomers, kJ/mol (gas phase, no zero-point energy; best shapes found; ±2 kJ/mol)

CC#CC(C)C(=C=S)C=N < CC#CC(C)C1=CNC1=S < C/C=C1\[C@H](C)[C@@]12C=NC2=S < CC#CC(C)C1=CN=C1S < CC1=C2[C@H](C)[C@@]23[CH-][NH+]=C3S1
0, 49, 60, 170, 241

---

C[C@H]1C[C@@](O)(C=S)ON1 < C[C@H]1C[C@@]2(ON1)O[C@H]2S < C=CC[C@@]1(ON)O[C@H]1S
0, 67, 137

---

C[C@H]1CC[C@](C)(O)[C@](C)(O)O1 < CC(=O)[C@@](C)(O)CC[C@H](C)O < CC(=O)CC[C@H](C)O[C@@H](C)O < CC[C@H](C)O[C@@](C)(O)C(C)=O < C=CCCC(C)(O)C(C)(O)O
0, 33, 38, 50, 77

---

C=C(CC)C(N)OC < CO[C@H](N)[C@H]1C[C@H]1C < CC[C@]1(C)N[C@H]1OC
0, 32, 42